Calculated reactions, lowest barriers found (gas phase, no zero-point energy; reactants and products apart; closed-shell steps only; ±2 kJ/mol)

{
 "reactant": "C/C=C/[SiH3].Nc1ccccc1",
 "reactions_kj_mol": [
  {
   "product": "C[C@@H]1[C@H]2C=C[C@](N)(C=C2)[C@H]1[SiH3]",
   "barrier": 142,
   "reaction_energy": 30,
   "type": "[4+2] cycloaddition"
  },
  {
   "product": "C[C@@H](C[SiH3])[C@@H]1C=CC=CC1=N",
   "barrier": 162,
   "reaction_energy": 21,
   "type": "addition"
  }
 ]
}

{
 "reactant": "C=C/C=C\\CC=C.O=[N+]([O-])O",
 "reactions_kj_mol": [
  {
   "product": "C=CC/C=C\\C1CON(O)O1",
   "barrier": 125,
   "reaction_energy": -22,
   "type": "[3+2] cycloaddition"
  },
  {
   "product": "C=C/C=C\\CC1CON(O)O1",
   "barrier": 125,
   "reaction_energy": -47,
   "type": "[3+2] cycloaddition"
  },
  {
   "product": "C=CC[C@@H]1ON(O)O[C@@H]1C=C",
   "barrier": 127,
   "reaction_energy": -32,
   "type": "[3+2] cycloaddition"
  }
 ]
}

{
 "reactant": "C=C(C)OC(F)(F)F.COO",
 "reactions_kj_mol": [
  {
   "product": "COOC(C)(C)OC(F)(F)F",
   "barrier": 172,
   "reaction_energy": -108,
   "type": "addition"
  },
  {
   "product": "COOCC(C)OC(F)(F)F",
   "barrier": 220,
   "reaction_energy": -80,
   "type": "addition"
  }
 ]
}

{
 "reactant": "COC/C=C/C=C\\F",
 "reactions_kj_mol": [
  {
   "product": "C=CC/C=C\\F.C=O",
   "barrier": 224,
   "reaction_energy": 57,
   "type": "loss of formaldehyde"
  },
  {
   "product": "C=C=C/C=C\\F.CO",
   "barrier": 329,
   "reaction_energy": 126,
   "type": "loss of methanol"
  },
  {
   "product": "C=CC=C=CF.CO",
   "barrier": 409,
   "reaction_energy": 135,
   "type": "loss of methanol"
  }
 ]
}

{
 "reactant": "CP(O)C(C)(C)Cl",
 "reactions_kj_mol": [
  {
   "product": "CP(Cl)C(C)(C)O",
   "barrier": 193,
   "reaction_energy": 7
  },
  {
   "product": "C=C(C)P(C)O.Cl",
   "barrier": 223,
   "reaction_energy": 84,
   "type": "loss of hydrogen chloride"
  },
  {
   "product": "C.CC(C)(Cl)P=O",
   "barrier": 296,
   "reaction_energy": 85,
   "type": "loss of methane"
  },
  {
   "product": "CC(C)Cl.CP=O",
   "barrier": 310,
   "reaction_energy": 90
  }
 ]
}

{
 "reactant": "C=CC.C=[N+](C)[O-]",
 "reactions_kj_mol": [
  {
   "product": "CC1CCN(C)O1",
   "barrier": 50,
   "reaction_energy": -139,
   "type": "[3+2] cycloaddition"
  },
  {
   "product": "CC1CON(C)C1",
   "barrier": 62,
   "reaction_energy": -128,
   "type": "[3+2] cycloaddition"
  },
  {
   "product": "C=CCCN(C)O",
   "barrier": 184,
   "reaction_energy": -83,
   "type": "addition"
  }
 ]
}